Lowest calculated barriers found (gas phase, no zero-point energy; reactants and products apart; closed-shell steps only; machine-learned potential)

Reactions of C[C@@]1(F)O[C@H]1PON

| product | barrier (kcal/mol) | reaction energy (kcal/mol) | kind |
|---|---|---|---|
| CC(O)(F)/C=P\ON | 51.8 ± 0.6 | -21.9 ± 0.6 |  |
| CC(O)(F)/C=P/ON | 52.3 ± 0.6 | -18.7 ± 0.6 |  |
| CC(F)O/C=P/ON | 57.6 ± 2.1 | -4.9 ± 0.6 |  |

* * *

Reactions of C/N=C(\C=C=O)C(C)=S

| product | barrier (kcal/mol) | reaction energy (kcal/mol) | kind |
|---|---|---|---|
| C=N/C(=C\C=O)C(C)=S | 30.3 ± 0.6 | 8.2 ± 0.6 | [1,5] hydrogen shift |
| CN1C2=CC(=O)SC21C | 30.4 ± 0.6 | 28.8 ± 0.6 |  |
| C=C([S-])/C(=C/C#[O+])NC | 39.5 ± 0.6 | 20.1 ± 0.6 | [1,4] hydrogen shift |
| C=NC1=C(C)SC(=O)C1 | 43.1 ± 0.6 | -21.6 ± 0.6 |  |
| C=C1SC(=O)C/C1=N\C | 66.0 ± 0.6 | -18.7 ± 0.6 |  |
| CC(=S)C1=CC(=O)CN1 | 75.2 ± 0.7 | -18.0 ± 0.6 |  |

* * *

Reactions of N=C1CN2CCN12

| product | barrier (kcal/mol) | reaction energy (kcal/mol) | kind |
|---|---|---|---|
| C=NCCN=C=N | 23.9 ± 2.1 | -41.0 ± 0.5 |  |
| CN1CCN1C#N | 84.3 ± 0.5 | -12.9 ± 0.5 |  |

* * *

Reactions of CONC(CO)C(C)(C)OC

| product | barrier (kcal/mol) | reaction energy (kcal/mol) | kind |
|---|---|---|---|
| CO.COC(C)(C)C(=N)CO | 62.4 ± 0.8 | -23.5 ± 0.8 | loss of methanol |
| COCC(NO)C(C)(C)OC | 85.6 ± 0.8 | 2.8 ± 0.8 |  |
| C=O.CONCC(C)(C)OC | 97.2 ± 0.8 | 21.1 ± 0.8 | loss of formaldehyde |

* * *

Reactions of C1=NP1.SC1=CSCN1

| product | barrier (kcal/mol) | reaction energy (kcal/mol) | kind |
|---|---|---|---|
| S=C1NCS[C@@H]1[C@@H]1NP1 | 7.8 ± 0.7 | -46.0 ± 0.6 | addition |
| S=C1NCS[C@@H]1[C@H]1NP1 | 8.2 ± 0.7 | -45.9 ± 0.6 | addition |
| S=C1NCSC1N1CP1 | 19.8 ± 0.7 | -38.9 ± 0.6 | addition |
| SC1(P2C=N2)CSCN1 | 33.3 ± 0.7 | -25.4 ± 0.6 | addition |

* * *

Reactions of CS/C(C)=N\O.N#C/N=C/C=S

| product | barrier (kcal/mol) | reaction energy (kcal/mol) | kind |
|---|---|---|---|
| CSC(C)(N=O)C(=N)/N=C/C=S | 35.7 ± 0.9 | 0.1 ± 0.8 | addition |